Easiest reactions found, calculated (electronic energies, gas phase; reactants and products apart; ±0.8 kcal/mol)

Reactions of C=CO.NCCF
1. CC(O)NCCF; barrier 53.3 kcal/mol; reaction energy -21.1 kcal/mol  (addition)
2. OCCNCCF; barrier 58.3 kcal/mol; reaction energy -14.7 kcal/mol  (addition)
3. NCCCC(O)F; barrier 78.2 kcal/mol; reaction energy -30.5 kcal/mol
4. F.NCC/C=C/O; barrier 79.1 kcal/mol; reaction energy -10.6 kcal/mol
5. C[C@@H](O)[C@H](N)CF; barrier 85.9 kcal/mol; reaction energy -27.0 kcal/mol  (addition)


Reactions of C=CO.FCc1ccccc1
1. O[C@@H]1C[C@H]2C=C[C@]1(CF)C=C2; barrier 37.0 kcal/mol; reaction energy 1.7 kcal/mol  ([4+2] cycloaddition)
2. O[C@@H]1C[C@]2(CF)C=C[C@H]1C=C2; barrier 38.2 kcal/mol; reaction energy 1.8 kcal/mol  ([4+2] cycloaddition)
3. O=CCC1C=CC=C(CF)C1; barrier 44.3 kcal/mol; reaction energy 1.4 kcal/mol  (addition)
4. O=CCC1(CF)C=CC=CC1; barrier 44.5 kcal/mol; reaction energy 2.5 kcal/mol  (addition)
5. O=CCC1C=CC(CF)=CC1; barrier 46.1 kcal/mol; reaction energy 1.6 kcal/mol  (addition)
6. O/C=C/C1C=CCC(CF)=C1; barrier 60.7 kcal/mol; reaction energy 9.6 kcal/mol  (addition)
7. C=C(O)C1(CF)C=CCC=C1; barrier 64.5 kcal/mol; reaction energy 8.5 kcal/mol  (addition)